Computed reactions, easiest found (electronic energies, gas phase; reactants and products apart; closed-shell steps only; from a machine-learned potential)

**C/C=C1/CS[C@H](C)[C@H]1N**
* C=CC1=CC(C)SC1.N, barrier 56 ± 1 kcal/mol, ΔE = 10 ± 1 kcal/mol
* C=CSC/C(=C\N)CC, barrier 65 ± 1 kcal/mol, ΔE = 16 ± 1 kcal/mol
* C/C=C1\C=C(C)SC1.N, barrier 70 ± 1 kcal/mol, ΔE = 6 ± 1 kcal/mol
* C=CC(N)/C(=C\C)CS, barrier 71 ± 1 kcal/mol, ΔE = 21 ± 1 kcal/mol
* C=C(CC)C(N)C(C)=S, barrier 73 ± 2 kcal/mol, ΔE = 13 ± 1 kcal/mol
* CC[C@]12CS[C@H](C)[C@H]1N2, barrier 77 ± 1 kcal/mol, ΔE = 4 ± 1 kcal/mol
* C/C=C1/CSCCC1N, barrier 97 ± 1 kcal/mol, ΔE = 2 ± 1 kcal/mol

* * *

**N=C1CC(CN)O1**
* C=CCN.N=C=O, barrier 48 ± 1 kcal/mol, ΔE = -1 ± 1 kcal/mol
* C=C=N.NCC=O, barrier 62 ± 1 kcal/mol, ΔE = 28 ± 1 kcal/mol
* N#CCC(O)CN, barrier 71 ± 1 kcal/mol, ΔE = -15 ± 1 kcal/mol
* CC(CN)OC#N, barrier 88 ± 1 kcal/mol, ΔE = 2 ± 1 kcal/mol

* * *

**C[C@@H](CN)C(=O)[C@H](C)CO**
* C/C=C(/O)C(C)CO.C=N, barrier 48 ± 1 kcal/mol, ΔE = 36 ± 1 kcal/mol
* C[C@@H](CN)[C@]1(O)OC[C@H]1C, barrier 54 ± 1 kcal/mol, ΔE = 12 ± 1 kcal/mol
* C=C(C)C(=O)C(C)CO.N, barrier 58 ± 1 kcal/mol, ΔE = 11 ± 1 kcal/mol
* C/C=C/N.CC(C=O)CO, barrier 67 ± 1 kcal/mol, ΔE = 25 ± 1 kcal/mol
* C=CCN.CC(C=O)CO, barrier 87 ± 1 kcal/mol, ΔE = 31 ± 1 kcal/mol
* C=CCO.CC(C=O)CN, barrier 89 ± 1 kcal/mol, ΔE = 32 ± 1 kcal/mol
* CCCOC(=O)C(C)CN, barrier 100 ± 1 kcal/mol, ΔE = -11 ± 1 kcal/mol

* * *

**C=NC1(Cl)CC1.CC1C=C[BH2-][NH2+]1**
* CC1=CC(CNC2(Cl)CC2)[BH2-][NH2+]1, barrier 36 ± 1 kcal/mol, ΔE = -22 ± 1 kcal/mol

* * *

**CC[C@H]1C(Br)=NC[C@H]1N**
* C=C.NC1C=C(Br)NC1, barrier 66 ± 1 kcal/mol, ΔE = 35 ± 1 kcal/mol
* NC1C[NH+]2CCC1[C-]2Br, barrier 69 ± 2 kcal/mol, ΔE = 50 ± 1 kcal/mol
* C=N[C@@H](Br)[C@@H](C=N)CC, barrier 74 ± 1 kcal/mol, ΔE = 18 ± 1 kcal/mol
* CC[C@]1(Br)C=NC[C@H]1N, barrier 82 ± 2 kcal/mol, ΔE = -1 ± 1 kcal/mol
* CC.NC1C=NC(Br)=C1, barrier 83 ± 2 kcal/mol, ΔE = 27 ± 1 kcal/mol
* CCC(C=N)/C(Br)=N\C, barrier 100 ± 1 kcal/mol, ΔE = 17 ± 1 kcal/mol

* * *

**O=NOC/C=C\CF**
* N=O.O=C/C=C\CF, barrier 40 ± 1 kcal/mol, ΔE = 9 ± 2 kcal/mol
* O=N[C@H](CF)[C@@H]1CO1, barrier 44 ± 1 kcal/mol, ΔE = 6 ± 1 kcal/mol
* C=CC(CF)ON=O, barrier 49 ± 1 kcal/mol, ΔE = -3 ± 1 kcal/mol
* O=NC(F)/C=C\CO, barrier 59 ± 1 kcal/mol, ΔE = -7 ± 1 kcal/mol
* C=C/C=C/ON=O.F, barrier 62 ± 1 kcal/mol, ΔE = 4 ± 1 kcal/mol
* C=C/C=C\ON=O.F, barrier 65 ± 1 kcal/mol, ΔE = 4 ± 1 kcal/mol
* C=C=CCF.O=NO, barrier 67 ± 1 kcal/mol, ΔE = 24 ± 1 kcal/mol

* * *

**CC1[BH2-]C1=C=[N+]=N**
* C[C@H]1B[C@H]1C#[N+][NH-], barrier 31 ± 1 kcal/mol, ΔE = 5 ± 1 kcal/mol

* * *

**C#CCC(=S)ONC(=C)C**
* C#CCC(=O)SCC(C)=N, barrier 21 ± 1 kcal/mol, ΔE = -50 ± 1 kcal/mol
* C=C(C)NOC1C=C=CS1, barrier 65 ± 1 kcal/mol, ΔE = 38 ± 2 kcal/mol